Computed barriers and reaction energies (gas phase, no zero-point energy; closed-shell steps only; machine-learned potential)

C(N=[O:1])=[C:2]=[N:3][OH:4]>>c1n[o:1][n:3][c:2]1[OH:4]
broken N3–O4; formed O1–N3, C2–O4
ΔE -283 ± 2 kJ/mol, barrier 180 ± 2 kJ/mol

ON=C=[CH:2]N=[O:1]>>ON=C=[C:2]=N[OH:1]
broken C2–H3; formed O1–H3
ΔE 12 ± 2 kJ/mol, barrier 227 ± 2 kJ/mol

O=NC=[C:1]=N[OH:2]>>O=N/C=[CH:1]/N=[O:2]
broken O2–H3; formed C1–H3
ΔE 0 ± 9 kJ/mol, barrier 265 ± 9 kJ/mol